Computed reactant, transition state and product (gas phase, no zero-point energy; from a machine-learned potential, ±0.6 kcal/mol)

COC1NCCNO1 → C1=NCCNO1.CO (loss of methanol)

Reactant (Å):
C -2.05 1.31 -0.57
O -1.23 0.56 0.31
C -0.70 -0.60 -0.29
N -0.01 -1.39 0.68
C 1.18 -0.71 1.19
C 2.03 -0.31 0.00
N 1.28 0.48 -0.97
O 0.13 -0.28 -1.38
H -2.48 2.12 0.01
H -2.86 0.68 -0.97
H -1.48 1.71 -1.41
H -1.51 -1.18 -0.74
H -0.65 -1.61 1.43
H 0.93 0.18 1.78
H 1.72 -1.40 1.83
H 2.88 0.29 0.31
H 2.39 -1.20 -0.52
H 0.89 1.29 -0.49

Transition state (Å), 51.9 kcal/mol above it:
C -2.55 1.45 0.23
O -1.46 0.57 0.23
C -0.29 -1.01 -0.79
N 0.02 -1.17 0.48
C 1.32 -0.72 0.97
C 2.26 -0.46 -0.18
N 1.59 0.25 -1.27
O 0.52 -0.62 -1.74
H -2.87 1.68 1.25
H -3.42 1.03 -0.29
H -2.30 2.40 -0.26
H -1.24 -1.38 -1.16
H -0.84 -0.63 0.91
H 1.16 0.20 1.54
H 1.72 -1.48 1.64
H 3.10 0.17 0.13
H 2.66 -1.38 -0.60
H 1.05 1.02 -0.88

Product (Å), at 7.2 kcal/mol:
C -2.13 2.08 0.48
O -1.02 1.20 0.36
C -0.30 -1.63 -0.85
N -0.04 -1.72 0.39
C 1.17 -1.05 0.88
C 2.07 -0.62 -0.26
N 1.30 0.03 -1.32
O 0.33 -0.92 -1.81
H -2.46 2.17 1.51
H -2.96 1.75 -0.14
H -1.80 3.05 0.13
H -1.12 -2.17 -1.29
H -1.29 0.32 0.62
H 0.87 -0.19 1.48
H 1.68 -1.75 1.54
H 2.83 0.10 0.07
H 2.58 -1.47 -0.71
H 0.71 0.74 -0.89

Bond lengths, start to saddle to product (Å; atoms in order): O2–C3 1.41, 2.22, 3.16; N4–H13 1.01, 1.10, 2.40; O2–H13 2.51, 1.52, 0.96


C=C1CC(N)(Cl)C=CO1 → C=C1CC(=[NH2+])C=CO1.[Cl-] (dissociation)

Reactant (Å):
C 2.23 -0.69 -0.94
C 1.08 -0.73 -0.27
C -0.28 -0.55 -0.85
C -1.07 0.48 -0.05
N -0.63 1.80 -0.34
Cl -2.86 0.25 -0.49
C -0.94 0.16 1.41
C 0.09 -0.57 1.84
O 1.11 -1.04 1.08
H 3.17 -0.87 -0.43
H 2.22 -0.49 -1.99
H -0.82 -1.50 -0.81
H -0.20 -0.24 -1.89
H -1.07 2.48 0.26
H -0.81 2.04 -1.30
H -1.69 0.50 2.10
H 0.22 -0.84 2.88

Transition state (Å), 16.9 kcal/mol above it:
C 2.38 -1.02 -0.82
C 1.21 -0.78 -0.24
C -0.00 -0.19 -0.87
C -0.68 0.77 0.04
N -1.35 1.78 -0.45
Cl -3.15 -0.60 -0.60
C -0.56 0.54 1.43
C 0.24 -0.46 1.85
O 1.07 -1.17 1.10
H 3.17 -1.50 -0.28
H 2.52 -0.75 -1.85
H -0.79 -0.94 -1.04
H 0.25 0.26 -1.83
H -1.99 2.26 0.16
H -1.65 1.70 -1.41
H -1.19 1.06 2.14
H 0.27 -0.78 2.89

Product (Å), at 2.5 kcal/mol:
C 2.18 -1.09 -0.84
C 1.09 -0.89 -0.11
C -0.25 -0.49 -0.61
C -0.85 0.58 0.25
N -1.64 1.44 -0.27
Cl -1.73 1.28 -3.10
C -0.53 0.50 1.65
C 0.42 -0.37 2.06
O 1.19 -1.11 1.27
H 3.10 -1.41 -0.39
H 2.14 -0.93 -1.91
H -0.93 -1.35 -0.56
H -0.22 -0.17 -1.65
H -2.05 2.15 0.33
H -1.78 1.45 -1.40
H -1.05 1.10 2.38
H 0.65 -0.53 3.10

Changing bonds at start, saddle and product (Å; atoms numbered as listed): C4–Cl6 1.86, 2.89, 3.54